Calculated relative energies of isomers, kcal/mol (gas phase, no zero-point energy; best shapes found; from a machine-learned potential, ±0.6 kcal/mol)

CC1=CCC(N)=C(C)N1  0
CC1=CCC(=N)C(C)N1  1
CC1=N[C@H](C)[C@@]2(N)C[C@@H]12  11
C=C=C(N)CCC(C)=N  31
CC1=C[CH-]C(N)=C(C)[NH2+]1  47

CP=C=CC=N  0
C#CP(C)C=N  5
CP1=C=CNC=1  20

C=C(CCC)C(=N)C(C)CC  0
C=C(CCC)/C(N)=C(/C)CC  2
CCCC1=C(N)C(C)(CC)C1  5

CC[C@]1(N)C(=N)[C@@H](S)SC1=O  0
CC[C@]1(N)C(=N)C(=S)S[C@H]1O  5
CCC(N)(C(=N)C=S)C(O)=S  24
CCC(N)(C(O)=S)C(N)=C=S  27
CCC1(N)C(=N)CSOC1=S  30

CC(=C=O)C(=N)C1CN1  0
COC#C/C(N)=C/C=N  29
COC#CC(=N)CC=N  30
C=N/C=C(\N)C#COC  34
COC#CC(=N)C1CN1  44
NC(=C=C1CO1)C1CN1  51
C=[NH+][CH-]C(=N)C#COC  53

O=C1CC(=C=CC=S)O1  0
O=C1CC(=C=C=CS)O1  9
O=C1C/C(=C\C2=CS2)O1  11